Computed activation energies (electronic energies, gas phase; from a machine-learned potential)

reactant: CO/C(C(Cl)=[CH2:1])=[C:2](\C)F
product: COC1=C(Cl)[CH2:1][C:2]1(C)F
bonds: formed C1–C2
barrier: 42.4 ± 0.6 kcal/mol

reactant: C=[C:1](/C(OC)=C(\F)[CH3:3])[Cl:2]
product: C=[C:1]=C(OC)C(F)=[CH2:3].[ClH:2]
bonds: broken C1–Cl2, C3–H4; formed Cl2–H4
barrier: 58.1 ± 0.6 kcal/mol

reactant: C/C(F)=[C:2](/C(Cl)=[CH2:1])[O:3][CH3:4]
product: CC(F)=[C:2]=C(Cl)[CH3:1].[O:3]=[CH2:4]
bonds: broken C2–O3, C4–H5; formed C1–H5
barrier: 59.7 ± 0.6 kcal/mol

reactant: C=C(Cl)/C(OC)=[C:1](/[CH3:2])[F:3]
product: C=C(Cl)C(OC)=[C:1]=[CH2:2].[FH:3]
bonds: broken C1–F3, C2–H4; formed F3–H4
barrier: 77.8 ± 0.6 kcal/mol


reactant: C(#C[C:2](N=[S:3])=[O:1])C1CO1
product: C(#C[C:2]12N=[S:3]1[O:1]2)C1CO1
bonds: formed O1–S3, C2–S3
barrier: 27.0 ± 2.1 kcal/mol

reactant: O=C(C#C[CH:1]1O[CH2:2]1)N=[S:3]
product: [O-]C1=N[S+:3]2[CH:1](C#C1)O[CH2:2]2
bonds: broken C1–C2; formed C1–S3, C2–S3
barrier: 38.7 ± 2.1 kcal/mol

reactant: O=C(C#C[CH:1]1CO1)N=[S:2]
product: [O-]C(=C=C=[C:1]1CO1)N=[SH+:2]
bonds: broken C1–H3; formed S2–H3
barrier: 43.9 ± 2.1 kcal/mol

reactant: O=C(N=[S:5])[C:1]#[C:2][CH:3]1C[O:4]1
product: [O-]C1=[C:1]2[C:2](=[CH:3]C[O:4]2)[S+:5]=N1
bonds: broken C3–O4; formed C1–O4, C2–S5
barrier: 61.6 ± 2.1 kcal/mol

reactant: C(#[C:3][C:2](N=[S:5])=[O:1])[CH:4]1CO1
product: C(=[C:3]1[C:2]2([OH:1])N=[S:5]21)=[C:4]1CO1
bonds: broken C4–H6; formed O1–H6, C2–S5, C3–S5
barrier: 64.9 ± 2.1 kcal/mol


reactant: CC(C1=C([CH3:2])C(CCl)CC1)=[CH2:1]
product: CC(=C1CCC(CCl)C1=[CH2:2])[CH3:1]
bonds: broken C2–H3; formed C1–H3
barrier: 39.5 ± 0.8 kcal/mol

reactant: C=C(C)C1=C(C)[CH:1]([CH2:2][Cl:3])CC1
product: C=C(C)C1=C(C)[C:1](=[CH2:2])CC1.[ClH:3]
bonds: broken C1–H4, C2–Cl3; formed Cl3–H4
barrier: 57.4 ± 0.8 kcal/mol